[R]CCCN (loss of hydrogen): calculated barriers for 8 substituents R (gas phase, electronic energies; products apart; closed-shell steps only; lowest routes found; machine-learned potential, ±0.5 kcal/mol)

R = ethyl: CCCCCN → CCCCC=N.[H][H]

R,barrier / kcal/mol,reaction energy / kcal/mol
trimethylsilyl,104,29
methyl,105,29
chloro,106,30
ethyl,106,29
chloromethyl,106,28
mercapto,106,30
difluoromethyl,107,30
trifluoromethyl,109,31